Calculated reactions (electronic energies, gas phase; products apart; closed-shell steps only; ±3 kJ/mol)

C=C=C=NCC(=[O:1])[S:2][CH2:3][OH:4] → C=C=C=NCC([OH:1])=[S:2].[CH2:3]=[O:4] (loss of formaldehyde): broken S2–C3, O4–H5; formed O1–H5; barrier 105 kJ/mol; ΔE = 99 kJ/mol

C=[C:1]=C=N[CH2:2]C(=O)SCO → C=[CH:1]C#[N+]/[CH:2]=C(\[O-])SCO ([1,4] hydrogen shift): broken C2–H3; formed C1–H3; barrier 208 kJ/mol; ΔE = -20 kJ/mol

C=C=C=NCC(=O)[S:1][CH2:2][OH:3] → C=C=C=NCC(=O)[SH:1].[CH2:2]=[O:3] (loss of formaldehyde): broken S1–C2, O3–H4; formed S1–H4; barrier 225 kJ/mol; ΔE = 86 kJ/mol

OCS[C:3](C[N:2]=C=C=[CH2:1])=[O:4] → OCS[C:3]12C[N:2]1C#C[CH2:1][O:4]2 (rearrangement): formed C1–O4, N2–C3; barrier 274 kJ/mol; ΔE = 265 kJ/mol


S=C1C[C@@H]2O[C@@:2]1([OH:1])[NH:3]O2 → S=C1CC(O[NH2:3])O[C:2]1=[O:1] (rearrangement): broken O1–H4, C2–N3; formed N3–H4; barrier 190 kJ/mol; ΔE = -44 kJ/mol

O[C@@]12O[C@@H](C[C:2]1=[S:3])O[NH:1]2 → O[C@@]12O[C@H]3C[C@:2]1([SH:3])[N:1]2O3 (rearrangement): broken N1–H4; formed N1–C2, S3–H4; barrier 201 kJ/mol; ΔE = 46 kJ/mol

O[C@@]12N[O:1][C@@H:2](O1)[CH2:3]C2=S → OC1(N[OH:1])O[CH:2]=[CH:3]C1=S (rearrangement): broken O1–C2, C3–H4; formed O1–H4; barrier 225 kJ/mol; ΔE = -8 kJ/mol

O[C@@]12NO[C@@H](O1)[CH2:1]C2=[S:2] → O[C@@]12NO[C@@H](O1)[CH:1]=C2[SH:2] (rearrangement): broken C1–H3; formed S2–H3; barrier 269 kJ/mol; ΔE = 36 kJ/mol

S=C1C[C@@H]2ON[C@@:2]1([OH:1])[O:3]2 → S=C1CC([OH:3])ON[C:2]1=[O:1] (rearrangement): broken O1–H4, C2–O3; formed O3–H4; barrier 286 kJ/mol; ΔE = -29 kJ/mol